Calculated relative energies of isomers, kcal/mol (electronic energies, gas phase; best shapes found)

O=C1COC(F)C1  0.0
O=C(/C=C\O)CF  4.3 ± 0.5
O=C/C=C(\O)CF  5.3 ± 0.5
O=CCC(=O)CF  10.8 ± 0.5
C=COC(=O)CF  11.5 ± 0.5
O=C/C=C(/O)CF  11.9 ± 0.5
O=C(/C=C/O)CF  12.3 ± 0.5
C=C(CF)OC=O  13.4 ± 0.5
O=CC/C(O)=C\F  19.8 ± 0.5
OC1C/C(=C/F)O1  34.2 ± 0.5
OC1C/C(=C\F)O1  34.3 ± 0.5

---

COC/C=C\C=C\CO  0.0
COC/C=C\C=C/CO  0.4 ± 0.4
COC/C=C\CC1CO1  13.1 ± 0.4

---

CC(=O)Br  0.0
O=CCBr  14.2 ± 0.3
C=C(O)Br  21.2 ± 0.3

---

CO[Si](C)(Cl)C[SiH2]CO  0.0
COC[Si](C)(Cl)[SiH2]CO  52.8 ± 0.6
COC[Si](C)(Cl)[SiH-]C[OH2+]  109.0 ± 0.6

---

CP(C)CC(N)=O  0.0
CP(C)CC(=N)O  11.6 ± 0.5
C=C(N)OP(C)C  17.0 ± 0.5
CP(C)/C=C(/N)O  17.2 ± 0.5
CP(C)/C=C(\N)O  18.9 ± 0.5
CP1CC(N)(O)C1  25.4 ± 0.5

---

CONC(O)CN  0.0
COC(CN)NO  4.0 ± 0.5
CO[C-](C[NH3+])NO  72.0 ± 0.5